Calculated reactions (gas phase, no zero-point energy; relative to separate molecules; closed-shell steps only; from a machine-learned potential)

# CC/C(C)=C1/C/C1=C/S

| product | barrier (kJ/mol) | kind |
|---|---|---|
| CCC(C)C1=C(C=S)C1 | 136 ± 3 | [1,5] hydrogen shift |

# CC(=C=S)C1=NC1O

| product | barrier (kJ/mol) | kind |
|---|---|---|
| CC(=C=S)C(=N)C=O | 134 ± 9 |  |
| CC1=C(/N=C/O)C1=S | 135 ± 2 |  |
| C/C(C#N)=C1\SC1O | 144 ± 2 |  |
| CC(=C=S)/C=N/C=O | 176 ± 3 |  |

# CC1(C)NOCC1C(=O)O

| product | barrier (kJ/mol) | kind |
|---|---|---|
| C=C(C(=O)O)C(C)(C)NO | 310 ± 3 |  |
| C=C(C)C(CON)C(=O)O | 312 ± 3 |  |
| CC1(C)CCON1.O=C=O | 336 ± 3 | loss of carbon dioxide |
| C.CC1=NOCC1C(=O)O | 371 ± 9 | loss of methane |
| CC1(C)C2CON1C2(O)O | 378 ± 3 |  |

# C#CC(O)(Cl)SC

| product | barrier (kJ/mol) | kind |
|---|---|---|
| C#CC(=O)SC.Cl | 92 ± 2 | loss of hydrogen chloride |
| C#CC(=O)Cl.CS | 185 ± 2 | loss of methanethiol |
| C=C=C(O)Cl.C=S | 190 ± 2 |  |
| CSC1(O)C=C1Cl | 198 ± 2 |  |
| CSC=C=C(O)Cl | 226 ± 2 | [1,3] shift of a group |

# CN1CCCOC1

| product | barrier (kJ/mol) | kind |
|---|---|---|
| [CH]N(C)CCCO | 242 ± 2 |  |
| C=C.C=NC.C=O | 319 ± 2 |  |
| C=O.CN1CCC1 | 332 ± 2 | loss of formaldehyde |
| C=CCN(C)CO | 349 ± 2 |  |
| CCCN(C)C=O | 428 ± 9 |  |

# C[C@@H]1CO[C@@H](Br)C1(C)C

| product | barrier (kJ/mol) | kind |
|---|---|---|
| CC(CBr)C(C)(C)C=O | 268 ± 3 |  |
| C=C(C)C(C)(C)C(O)Br | 367 ± 3 |  |
| CC(C)C(C)(C)C(=O)Br | 372 ± 9 |  |

# C=C(N)F.C=CSC(O)O

| product | barrier (kJ/mol) | kind |
|---|---|---|
| C=CSC(O)O.CC(=N)F | 83 ± 3 |  |
| N=C(F)CCCSC(O)O | 112 ± 3 | addition |
| C=C(F)NCCSC(O)O | 223 ± 3 | addition |

# CC#COC(C)SBO

| product | barrier (kJ/mol) | kind |
|---|---|---|
| C[C@@H]1O[C][C@H](C)B(O)S1 | 115 ± 3 |  |
| C=CSBO.CC=C=O | 128 ± 3 |  |